Easiest reactions found, calculated (electronic energies, gas phase; products apart; closed-shell steps only)

reaction, barrier, reaction energy (kcal/mol)
O=C(OCS)OCC1CCC1>>C=S.O=C(O)OCC1CCC1  29.3 ± 0.8  +17.6 ± 0.8
O=C(OCS)OCC1CCC1>>O=C1OCS1.OCC1CCC1  56.5 ± 0.8  +24.3 ± 0.8
C[C@](Cl)(CCl)[C@H]1NCO1>>C=N.CC(Cl)(C=O)CCl  38.7 ± 0.6  +3.5 ± 0.6
C[C@](Cl)(CCl)[C@H]1NCO1>>C=O.CC(Cl)(C=N)CCl  41.0 ± 0.6  +5.2 ± 0.6
C[C@](Cl)(CCl)[C@H]1NCO1>>C=C(CCl)C1NCO1.Cl  58.1 ± 0.6  +21.8 ± 0.6
C[C@](Cl)(CCl)[C@H]1NCO1>>C/C(=C\Cl)C1NCO1.Cl  58.5 ± 0.6  +19.8 ± 0.6
C[C@](Cl)(CCl)[C@H]1NCO1>>C/C(CCl)=C1\NCO1.Cl  59.6 ± 0.6  +13.3 ± 0.6
CCC(=S)C1CN1>>C=[NH+]/C=C(\[S-])CC  35.7 ± 0.5  -0.4 ± 0.5
CCC(=S)C1CN1>>C=[NH+]/C=C(/[S-])CC  38.5 ± 0.5  +8.0 ± 0.5
CCC(=S)C1CN1>>C/C=C(\S)C1CN1  65.5 ± 0.5  +5.3 ± 0.5
CCCOC(=O)OCCOC>>C=CC.COCCOC(=O)O  52.8 ± 0.4  +15.2 ± 0.5
CCCOC(=O)OCCOC>>C=COC.CCCOC(=O)O  71.1 ± 0.4  +9.6 ± 0.4
CCCOC(=O)OCCOC>>COCCOC1(O)CCCO1  87.9 ± 0.5  +12.7 ± 0.4
CCCOC(=O)OCCOC>>CCCO[C@H]1OC[C@H](OC)O1  96.4 ± 0.5  +15.2 ± 0.4
CCCOC(=O)OCCOC>>COCCOC1OCCCO1  112.9 ± 0.5  +26.9 ± 0.5
C=CCC(C)(Cl)C(=O)SC=C>>C=CCO/C(SC=C)=C(\C)Cl  50.6 ± 0.8  +30.0 ± 0.8
C=CCC(C)(Cl)C(=O)SC=C>>C=CCO/C(SC=C)=C(/C)Cl  52.9 ± 0.8  +29.6 ± 0.8
C=CCC(C)(Cl)C(=O)SC=C>>C=CC.C=CSC(=O)C(=C)Cl  57.4 ± 0.8  +28.1 ± 0.8
C=CCC(C)(Cl)C(=O)SC=C>>C=C/C=C(/C)C(=O)SC=C.Cl  60.8 ± 0.8  +13.4 ± 0.8
C=CCC(C)(Cl)C(=O)SC=C>>C=CSC(=O)C(C)(Cl)/C=C\C  73.1 ± 2.2  +2.1 ± 0.8
C=CCC(C)(Cl)C(=O)SC=C>>C=C=C.C=CS/C(O)=C(\C)Cl  79.7 ± 0.8  +52.7 ± 0.8
C#CCCOC(=O)OC[N+](=O)[O-]>>C#CCCOC(=O)ON=O.C=O  52.4 ± 0.8  +20.4 ± 0.8
C#CCCOC(=O)OC[N+](=O)[O-]>>C#CCCOC(=O)OCON=O  60.6 ± 0.8  -2.3 ± 0.8
C#CCCOC(=O)OC[N+](=O)[O-]>>C#CCCOC(=O)O/C=[N+](\[O-])O  66.1 ± 0.8  +18.2 ± 0.8
CC[C@]1(C)C=C[C@H](C)CO1>>C=C(/C=C\C(C)CO)CC  69.4 ± 0.4  +17.1 ± 0.4
CC[C@]1(C)C=C[C@H](C)CO1>>C=C(C)/C=C\C(C)(O)CC  76.7 ± 0.4  +12.7 ± 0.4
CC[C@]1(C)C=C[C@H](C)CO1>>CC[C@H](C)/C=C\[C@H](C)C=O  92.9 ± 2.1  +6.0 ± 0.4
CC[C@]1(C)C=C[C@H](C)CO1>>CCC(=O)/C=C\C(C)CC  118.2 ± 2.1  -0.1 ± 0.4
C=C1CC12CN2S>>CC1=C(CN=S)C1  28.0 ± 0.6  +1.2 ± 2.1
C=C1CC12CN2S>>C=C1C=C1CNS  67.4 ± 2.1  -2.5 ± 0.5